Calculated reactions, lowest barriers found (gas phase, electronic energies; reactants and products apart; closed-shell steps only; from a machine-learned potential, ±0.02 eV)

reaction, barrier, reaction energy (eV)
CC[C@@H]1C(=O)C[C@H]1N>>CC/C=C(/O)CC=N  1.43  +0.17
CC[C@@H]1C(=O)C[C@H]1N>>C=CN.CCC=C=O  1.66  +1.06
CC[C@@H]1C(=O)C[C@H]1N>>CCC1C=CC1=O.N  2.39  +0.80
CC[C@@H]1C(=O)C[C@H]1N>>CC[C@]1(C=O)C[C@H]1N  3.21  +0.26
CC[C@@H]1C(=O)C[C@H]1N>>CCC1=C(O)CC1N  3.47  +0.53
C=CC/C=C/C=N\O>>C=CCC/C=C\N=O  1.79  +0.71
C1=NOCC1.CSC(C)CS>>CSC(C)CSN1CCCO1  3.49  -0.02
C1=NOCC1.CSC(C)CS>>CS[C@@](C)(CS)[C@@H]1CCON1  3.84  -0.48
O=C(F)N=C1CCC1>>O/C(F)=N\C1=CCC1  1.61  +0.76
O=C(F)N=C1CCC1>>O=C=NC1(F)CCC1  1.80  -0.19
O=C(F)N=C1CCC1>>F.O=C=NC1=CCC1  2.08  +0.61
O=C(F)N=C1CCC1>>O/C(F)=N\[C@]12C[C@H]1C2  2.60  +1.83
O=C(F)N=C1CCC1>>O=C(F)NC1=CCC1  3.19  -0.12
O=C(F)N=C1CCC1>>N#CCCCC(=O)F  3.46  -1.05
O=C(F)N=C1CCC1>>C=C(CCF)N=C=O  3.58  -0.19